Calculated reactions (gas phase, no zero-point energy; machine-learned potential, ±0.5 kcal/mol)

Reactions of O=C/C=C1\CN1

| product | barrier (kcal/mol) |
|---|---|
| N=C1C=COC1 | 27 |
| CC(=N)C=C=O | 42 |
| O/C=C\C1=CN1 | 51 |
| O=C[C@H]1[C@@H]2CN12 | 68 |
| OC=C=C1CN1 | 69 |

---

Reactions of CC(=S)SC(C)N

| product | barrier (kcal/mol) |
|---|---|
| C=CN.CC(=S)S | 35 |
| C=C(S)SC(C)N | 60 |